Easiest reactions found, calculated (gas phase, electronic energies; products apart; from a machine-learned potential)

C[C@@H]1N(C)[C@]2(C=S)[C@H](C)OP12

| product | reaction energy (kcal/mol) | barrier (kcal/mol) |
|---|---|---|
| C[C@@H]1OP2SC=C1N(C)[C@H]2C | -5.6 ± 0.8 | 29.4 ± 0.8 |
| C=N[C@@H](C)P1O[C@@H](C)/C1=C/S | -5.5 ± 0.8 | 32.1 ± 0.8 |
| C=CP1O[C@@H](C)[C@@]1(C=S)NC | 4.5 ± 0.8 | 68.0 ± 0.8 |

CC[C@@H]1SCO[C@H]1O

| product | reaction energy (kcal/mol) | barrier (kcal/mol) |
|---|---|---|
| CCC(C=O)SCO | 7.4 ± 0.6 | 47.5 ± 0.6 |
| CCC1=COCS1.O | 18.0 ± 0.6 | 69.9 ± 0.6 |
| CCCSCOC=O | -1.5 ± 0.6 | 84.0 ± 0.6 |

CCC(C)(N=S)/C(Br)=N/OC

| product | reaction energy (kcal/mol) | barrier (kcal/mol) |
|---|---|---|
| C=C.CO/N=C(Br)/C(C)=N\S | 8.6 ± 2.1 | 42.3 ± 2.1 |
| CCC(C)(N=S)/C(Br)=N\CO | -28.0 ± 2.1 | 89.3 ± 2.2 |

CC(C)=C=NC(C)C

| product | reaction energy (kcal/mol) | barrier (kcal/mol) |
|---|---|---|
| C=CC.CC(C)C#N | -4.3 ± 0.6 | 38.1 ± 0.6 |
| C=C(C)/C=N/C(C)C | -10.7 ± 0.6 | 70.1 ± 0.6 |
| CC1CC(C(C)C)=N1 | -5.1 ± 0.6 | 89.8 ± 0.6 |